Calculated barriers (gas phase, no zero-point energy; closed-shell steps only)

Reactions of O=CN(C[SiH3])CC(F)(F)F

| product | barrier (kcal/mol) | kind |
|---|---|---|
| FC(F)(F)CN1CO[SiH2]C1 | 51.5 ± 0.7 |  |
| FC(F)(F)C/N=C/OC[SiH3] | 68.7 ± 0.7 | [1,3] shift of a group |
| C=[SiH2].O/C=N/CC(F)(F)F | 76.0 ± 0.7 |  |
| O=CN(C[SiH2]F)CC(F)F | 85.1 ± 0.7 |  |
| FC(F)(F)C/N=C/[SiH3].[C-]#[O+].[H][H] | 88.7 ± 0.7 |  |
| C=O.FC(F)(F)C/N=C\[SiH3] | 90.7 ± 0.7 | loss of formaldehyde |

---

Reactions of CC/C(CN)=C(\C)Br

| product | barrier (kcal/mol) | kind |
|---|---|---|
| Br.C=C=C(CC)CN | 60.6 ± 0.6 | loss of hydrogen bromide |
| CC/C(C)=C(/Br)CN | 72.5 ± 0.6 |  |
| C=C(CC)C(C)(N)Br | 75.1 ± 2.1 | [1,3] shift of a group |
| C=C(Br)C(=C)CC.N | 75.5 ± 0.6 | loss of ammonia |
| CC[C@@]1([C@@H](C)Br)CN1 | 76.1 ± 0.6 |  |
| C.C=C(Br)C(=C)CN | 81.1 ± 2.1 | loss of methane |
| CC(Br)C1(CN)CC1 | 84.3 ± 2.1 |  |

---

Reactions of BN/C(C)=C/C

| product | barrier (kcal/mol) | kind |
|---|---|---|
| C[C@@H]1BN[C@H]1C | 62.6 ± 0.5 |  |
| BN=C(C)CC | 74.3 ± 0.4 | [1,3] hydrogen shift |
| [BH3-]/[NH+]=C(/C)C=C | 76.0 ± 0.4 | [1,5] hydrogen shift |
| B=N.C/C=C\C | 92.5 ± 0.4 |  |
| BN=C=CC.C | 114.1 ± 0.4 | loss of methane |
| BNC=C(C)C | 144.0 ± 0.4 |  |

---

Reactions of CC1(NC(=O)N=N)CON1

| product | barrier (kcal/mol) | kind |
|---|---|---|
| CC1(N[C]O)CON1.N#N | 26.2 ± 0.7 | loss of nitrogen |
| C=O.CC(=N)NC(=O)N=N | 40.5 ± 2.1 | retro-[2+2] cycloaddition |

---

Reactions of C=CCCN(C=O)CCC

| product | barrier (kcal/mol) | kind |
|---|---|---|
| C=C.C=CN(C=O)CCC | 79.3 ± 0.7 | loss of ethylene |
| C=CC=C.CCC/N=C\O | 79.4 ± 0.7 | loss of butadiene |
| C=CCC.CCCN=C=O | 93.0 ± 0.7 |  |

---

Reactions of CC#CCN(C)C=O

| product | barrier (kcal/mol) | kind |
|---|---|---|
| C=C=C(C)O/C=N/C | 51.0 ± 0.6 | [3,3] sigmatropic shift |
| C=C=C(C)O/C=N\C | 59.9 ± 0.6 | [3,3] sigmatropic shift |
| C=C=CC.C=NC=O | 62.0 ± 0.6 |  |
| C=C=CC.CN=C=O | 66.4 ± 0.6 |  |
| C=C=C=C.CNC=O | 75.2 ± 0.6 |  |
| C/C(C=O)=C1\CN1C | 80.9 ± 0.6 |  |
| CC#C/C=N\C.[C-]#[O+].[H][H] | 85.7 ± 0.6 |  |
| C=O.CC#C/C=N\C | 89.7 ± 0.6 | loss of formaldehyde |
| CC1=C=CN(C)CO1 | 91.3 ± 0.6 |  |
| CC1=C=CN(C)C1O | 96.5 ± 2.1 |  |